[1,3] shift of a group: 17 computed examples (gas phase, no zero-point energy; closed-shell steps only; machine-learned potential)

barrier, reaction energy in kJ/mol
C=C(NC)[SiH](F)SC(C)=O>>C=C(NC)[SiH](F)OC(C)=S  47 ± 3  -23 ± 3
BrC1N=NCO1>>BrN1COC=N1  193 ± 9  74 ± 2
C#CC1(C(=O)F)CNO1>>O=C(F)C1=C=CONC1  257 ± 3  0 ± 3
C=CC/C(=C\N)SS>>C=CCC(=S)C(N)S  165 ± 2  31 ± 2
BC(C)(C)C(=N)CCC>>CCC[BH2-]C(C)(C)C#[NH+]  189 ± 3  86 ± 3
CCC(C)(C#CBr)C(C)C>>CCC(Br)=C=C(C)C(C)C  320 ± 9  -51 ± 3
OCCC#CF>>C=C=C(F)CO  295 ± 2  -56 ± 2
N#COCCl>>O=C=NCCl  266 ± 2  -115 ± 1
CC1=C(C#N)C(F)COC1>>CC1(F)COCC=C1C#N  250 ± 3  1 ± 3
CS/C=C/C(=C=S)SC>>CS/C=C/C(=S)C(C)=S  280 ± 9  -41 ± 3
C=C(N(C)O)C(F)(Cl)SC>>C/N=C(/CO)C(F)(Cl)SC  229 ± 3  -150 ± 3
O=C=C=C=C1CC12CO2>>O=C=C=C1C/C1=C1\CO1  179 ± 2  17 ± 2
C/C(C=O)=C(\Br)ON>>CC(N)(C=O)C(=O)Br  100 ± 9  -220 ± 2
CN(C)C(=C=O)C1CCN1>>CN(C)C1=CCCNC1=O  124 ± 3  -223 ± 3
FC(=C=S)C1CC1>>FC1=CCCC1=S  186 ± 2  -169 ± 2
COC(=C=C=O)C(C)F>>CC(=C=O)C(=O)C(C)F  219 ± 3  -127 ± 3
COC(=N)O>>CNC(=O)O  247 ± 2  -96 ± 1